Computed reactant, transition state and product (gas phase, no zero-point energy; from a machine-learned potential, ±4 kJ/mol)

CN(/C=C/CC(=O)O)COC(F)(F)F → C=CCN(C)COC(F)(F)F.O=C=O (loss of carbon dioxide)

Reactant (Å):
C -0.952 0.626 -0.771
C 0.176 1.205 -0.338
N 1.435 0.624 -0.220
C 2.276 1.115 0.862
C 1.572 -0.737 -0.537
C -2.225 1.397 -0.933
C -3.305 1.062 0.088
O -4.471 1.255 -0.103
O -2.865 0.567 1.262
O 0.948 -1.543 0.513
C 0.912 -2.855 0.274
F 0.179 -3.157 -0.808
F 0.383 -3.465 1.316
F 2.131 -3.369 0.057
H -0.979 -0.433 -0.997
H 0.171 2.257 -0.073
H 1.963 0.732 1.836
H 3.305 0.815 0.680
H 2.233 2.201 0.880
H 1.079 -0.960 -1.481
H 2.625 -1.006 -0.578
H -2.033 2.468 -0.829
H -2.673 1.251 -1.913
H -1.908 0.448 1.201

Transition state (Å), 201 kJ/mol above it:
C -0.955 0.582 -0.993
C 0.054 1.197 -0.225
N 1.334 0.611 0.018
C 1.858 0.899 1.346
C 1.573 -0.682 -0.457
C -2.189 1.236 -1.149
C -2.894 1.324 0.512
O -4.092 1.343 0.427
O -2.031 1.410 1.391
O 0.788 -1.667 0.311
C 0.820 -2.908 -0.177
F 0.251 -2.989 -1.392
F 0.162 -3.712 0.637
F 2.068 -3.375 -0.316
H -0.920 -0.491 -1.144
H 0.112 2.282 -0.306
H 1.298 0.390 2.134
H 2.900 0.592 1.394
H 1.806 1.973 1.522
H 1.284 -0.770 -1.502
H 2.621 -0.936 -0.325
H -2.158 2.306 -1.331
H -2.955 0.721 -1.709
H -0.763 1.153 0.723

Product (Å), at -19 kJ/mol:
C -1.098 0.574 -0.875
C -0.141 0.978 0.204
N 1.246 0.588 -0.072
C 2.112 0.932 1.046
C 1.416 -0.726 -0.527
C -1.631 1.433 -1.740
C -3.832 1.558 0.806
O -4.661 1.410 0.010
O -3.010 1.711 1.611
O 0.927 -1.680 0.493
C 0.988 -2.962 0.151
F 0.257 -3.243 -0.941
F 0.528 -3.701 1.149
F 2.237 -3.368 -0.123
H -1.375 -0.475 -0.927
H -0.153 2.063 0.311
H 1.841 0.401 1.965
H 3.143 0.693 0.793
H 2.042 2.003 1.230
H 0.843 -0.903 -1.434
H 2.470 -0.935 -0.688
H -1.374 2.485 -1.713
H -2.334 1.111 -2.495
H -0.472 0.549 1.158

Bond lengths, start to saddle to product (Å; atoms in order): C6–C7 1.52, 1.81, 3.37; O9–H24 0.97, 1.46, 2.83; C2–H24 2.70, 1.25, 1.10


CN(/C=C\N)COC(F)(F)F → C.N=C/C=N/COC(F)(F)F (loss of methane)

Reactant (Å):
C 1.182 2.166 -0.123
C 0.835 1.018 -0.713
N -0.434 0.421 -0.437
C -1.103 -0.081 -1.631
C -0.418 -0.496 0.635
N 0.402 2.826 0.816
O 0.369 -1.682 0.259
C 0.235 -2.730 1.066
F 0.536 -2.446 2.342
F -1.017 -3.218 1.080
F 1.041 -3.696 0.657
H 2.155 2.593 -0.317
H 1.512 0.510 -1.388
H -0.525 -0.863 -2.132
H -1.253 0.742 -2.324
H -2.073 -0.491 -1.354
H 0.058 -0.051 1.504
H -1.429 -0.832 0.862
H 0.528 3.822 0.842
H -0.571 2.559 0.768

Transition state (Å), 283 kJ/mol above it:
C 1.254 2.133 -0.104
C 1.123 0.896 0.565
N -0.078 0.502 0.881
C -1.544 1.019 -1.570
C -0.203 -0.853 1.313
N 0.128 2.773 -0.429
O 0.437 -1.716 0.337
C 0.316 -3.025 0.564
F 0.910 -3.407 1.703
F -0.958 -3.423 0.652
F 0.885 -3.679 -0.435
H 2.208 2.456 -0.493
H 2.002 0.263 0.666
H -0.824 0.277 -1.888
H -1.868 1.718 -2.331
H -2.313 0.666 -0.898
H 0.278 -1.008 2.283
H -1.254 -1.122 1.369
H 0.243 3.512 -1.110
H -0.713 2.090 -0.663

Product (Å), at 59 kJ/mol:
C 1.381 2.390 -0.247
C 1.135 0.969 0.094
N 0.244 0.656 0.941
C -2.209 0.569 -1.492
C -0.012 -0.708 1.238
N 0.448 3.253 -0.187
O 0.815 -1.605 0.463
C 0.759 -2.888 0.832
F 1.208 -3.082 2.078
F -0.485 -3.378 0.795
F 1.510 -3.596 0.007
H 2.397 2.622 -0.574
H 1.758 0.229 -0.407
H -1.426 -0.156 -1.705
H -2.637 0.917 -2.429
H -2.987 0.096 -0.899
H 0.176 -0.878 2.298
H -1.056 -0.915 1.011
H 0.801 4.168 -0.459
H -1.790 1.409 -0.944

Bond lengths, start to saddle to product (Å; atoms in order): N3–C4 1.46, 2.90, 3.46; N6–H20 1.01, 1.11, 3.00; C4–H20 3.61, 1.63, 1.09


C=N/N=C(\N)C(C)N → C=C/C(N)=N/N=C.N (loss of ammonia)

Reactant (Å):
C 0.989 -1.359 2.883
N 1.309 -0.879 1.747
N 0.185 -0.600 0.953
C 0.517 0.035 -0.118
N 1.779 0.480 -0.406
C -0.542 0.402 -1.127
C -1.878 -0.253 -0.853
N -0.702 1.859 -1.105
H 1.787 -1.622 3.564
H -0.050 -1.505 3.166
H 2.018 0.556 -1.379
H 2.496 0.108 0.196
H -0.168 0.042 -2.099
H -2.590 0.046 -1.623
H -1.791 -1.337 -0.859
H -2.252 0.059 0.117
H 0.187 2.326 -1.228
H -1.308 2.150 -1.860

Transition state (Å), 312 kJ/mol above it:
C 1.370 -1.792 2.516
N 1.529 -1.115 1.448
N 0.305 -0.878 0.797
C 0.453 -0.070 -0.194
N 1.630 0.581 -0.500
C -0.736 0.283 -1.050
C -2.086 -0.167 -0.643
N -0.919 1.862 -0.902
H 2.251 -2.041 3.091
H 0.386 -2.113 2.844
H 1.774 0.783 -1.474
H 2.430 0.193 -0.021
H -0.468 0.138 -2.100
H -2.684 -0.547 -1.468
H -2.089 -0.831 0.213
H -1.932 1.547 -0.470
H -0.230 2.335 -0.317
H -1.003 2.340 -1.796

Product (Å), at 34 kJ/mol:
C 1.547 -2.370 2.413
N 1.382 -1.368 1.641
N 0.216 -1.461 0.879
C 0.123 -0.467 0.046
N 1.058 0.494 -0.139
C -1.072 -0.371 -0.813
C -2.166 -1.115 -0.645
N -0.042 3.108 -1.429
H 2.421 -2.381 3.048
H 0.835 -3.192 2.439
H 0.793 1.359 -0.595
H 1.813 0.495 0.525
H -1.019 0.359 -1.610
H -3.015 -1.006 -1.304
H -2.217 -1.843 0.151
H -1.038 3.050 -1.263
H 0.279 3.943 -0.955
H 0.081 3.273 -2.419

Changing bonds at start, saddle and product (Å; atoms numbered as listed): C6–N8 1.47, 1.59, 3.68; C7–H16 1.09, 1.73, 4.36; N8–H16 2.67, 1.14, 1.01